Calculated barriers (gas phase, electronic energies; relative to separate molecules; machine-learned potential)

# C=C[C@@H]1O[C@@H](C)[C@@H]2CC=C1C2

| product | barrier (kcal/mol) | kind |
|---|---|---|
| C=C/C=C1\CCC(C(C)=O)C1 | 34 ± 1 |  |
| C=C[C@@]12O[C@@H](C)[C@H]3C[C@@H]1[C@@H]2C3 | 75 ± 2 |  |
| C[C@@H]1OC2=C3C[C@H]1C[C@@H]3CC2 | 76 ± 1 |  |
| C[C@@H]1O[C@H]2CCC3=C2C[C@H]1C3 | 102 ± 1 |  |

# C=NO/C(C)=C(\C)S

| product | barrier (kcal/mol) | kind |
|---|---|---|
| C#N.CC(=O)C(C)S | 20 ± 1 | loss of hydrogen cyanide |
| C=NC(C)(S)C(C)=O | 22 ± 2 | [1,3] shift of a group |
| C=C(S)C1(C)ON1C | 48 ± 1 |  |

# CC(C)=C=C=S.SC(S)C1CC1

| product | barrier (kcal/mol) | kind |
|---|---|---|
| CC(C)=C=C(S)SC(S)C1CC1 | 24 ± 1 | addition |
| CC(C)=C=C(S)[C@@H]1C[C@H]1C(S)S | 56 ± 1 | addition |
| CC(C)C#CS[C@@H]1C[C@H]1C(S)S | 69 ± 1 | addition |

# C=C1C[C@@H](C)[C@](N)([C@@H](C)Cl)O1

| product | barrier (kcal/mol) | kind |
|---|---|---|
| C=C(O)C[C@@H](C)C(=N)[C@@H](C)Cl | 48 ± 1 |  |
| CC(=O)C[C@@H](C)C(=N)[C@@H](C)Cl | 53 ± 1 |  |